[1,3] hydrogen shift, calculated (gas phase, electronic energies; closed-shell steps only; from a machine-learned potential, ±0.7 kcal/mol)

(barrier, reaction energy; kcal/mol)
C/C(NC=O)=C(\O)CS | CC(NC=O)C(=O)CS | 64 | -7
CNCSC(C)=O | C=C(O)SCNC | 73 | +19
COP(C)(=O)OCc1ccco1 | C=P(O)(OC)OCc1ccco1 | 68 | +44
COP(=O)(CS(C)=O)OC | [CH2-][S+](O)CP(=O)(OC)OC | 54 | +31
C#CCCOP(C)(=O)OC | C#CCCOP(=C)(O)OC | 65 | +42
CCCC(C)(Cl)C(=O)NC=N | CCCC(C)(Cl)/C(O)=N\C=N | 56 | +17
CP/C(C)=C\CC(Br)ON | C/P=C(/C)CCC(Br)ON | 75 | 0
N=CCC1COCC1=O | N=CCC1COC=C1O | 85 | +15
COP(=O)(CC(N)=O)OC | COP(=O)(/C=C(\N)O)OC | 59 | +17
CC[SiH](O)C(=S)SN | CC/[Si](O)=C(\S)SN | 59 | +26